Calculated reactions, lowest barriers found (gas phase, electronic energies; relative to separate molecules; products apart, ions in contact; closed-shell steps only)

{"reactant": "CC1=CN1C(O)=S", "reactions_ev": [{"product": "C=C=C/N=C(/O)S", "reaction_energy": -1.27, "barrier": 0.52, "error": 0.02}, {"product": "Cc1cnc(O)s1", "reaction_energy": -3.33, "barrier": 0.62, "error": 0.02, "type": "[1,3] shift of a group"}, {"product": "CC1=NC1.O=C=S", "reaction_energy": -1.74, "barrier": 0.83, "error": 0.02}, {"product": "CC1=CN1C(=O)S", "reaction_energy": -0.2, "barrier": 1.23, "error": 0.02, "type": "[1,3] hydrogen shift"}]}

{"reactant": "C=C(CBr)CCCC", "reactions_ev": [{"product": "Br.C=C1CCC(C)C1", "reaction_energy": 0.17, "barrier": 2.77, "error": 0.03, "type": "loss of hydrogen bromide"}, {"product": "Br.C=C1CC(CC)C1", "reaction_energy": 1.1, "barrier": 3.36, "error": 0.03, "type": "loss of hydrogen bromide"}, {"product": "C[C@H]1CC[C@@]1(C)CBr", "reaction_energy": 0.05, "barrier": 4.38, "error": 0.02}, {"product": "C[C@H]1CC[C@H](CBr)C1", "reaction_energy": -0.68, "barrier": 4.42, "error": 0.02}]}

{"reactant": "C[C@H](O)[C@]1(C)SC1=O", "reactions_ev": [{"product": "C[C@@H]1OC(=O)[C@@]1(C)S", "reaction_energy": -0.48, "barrier": 1.49, "error": 0.02}, {"product": "CC(=S)C(=O)C(C)O", "reaction_energy": -0.06, "barrier": 2.03, "error": 0.02}, {"product": "C=C(C(=O)S)C(C)O", "reaction_energy": -0.2, "barrier": 2.05, "error": 0.09}, {"product": "CC(=O)C(=S)C(C)O", "reaction_energy": -0.08, "barrier": 2.17, "error": 0.03}, {"product": "C/C(O)=C(/C)C(O)=S", "reaction_energy": -0.44, "barrier": 2.18, "error": 0.02}, {"product": "C=C(C(O)=S)C(C)O", "reaction_energy": -0.09, "barrier": 2.26, "error": 0.02}, {"product": "C[C@@H]1O[C@@]2(O)S[C@@]12C", "reaction_energy": 0.81, "barrier": 2.75, "error": 0.02}]}

{"reactant": "CC(S)CC#N.CNC(C)(C)P", "reactions_ev": [{"product": "CC(S)CC(=N)N(C)C(C)(C)P", "reaction_energy": -0.17, "barrier": 2.34, "error": 0.04, "type": "addition"}, {"product": "CC(S)CC(=N)CNC(C)(C)P", "reaction_energy": -0.36, "barrier": 4.12, "error": 0.04, "type": "addition"}]}

{"reactant": "CC#CC(=S)SNOC", "reactions_ev": [{"product": "C=C=C=C(S)SNOC", "reaction_energy": 0.8, "barrier": 2.42, "error": 0.03, "type": "[1,5] hydrogen shift"}, {"product": "C=CC1=C(SNOC)S1", "reaction_energy": 0.9, "barrier": 3.1, "error": 0.03}]}

{"reactant": "CNC(C)(C)/C=N\\C(C)=N", "reactions_ev": [{"product": "CC#N.CNC(C)(C)C=N", "reaction_energy": 0.15, "barrier": 2.63, "error": 0.03}]}

{"reactant": "COC=C(O)O.SCC1=CS1", "reactions_ev": [{"product": "CO[C@H](C(=O)O)[C@]1(CS)CS1", "reaction_energy": -3.5, "barrier": 0.52, "error": 0.04, "type": "addition"}, {"product": "CO[C@H](C(=O)O)[C@@H]1S[C@H]1CS", "reaction_energy": -3.53, "barrier": 0.66, "error": 0.03, "type": "addition"}]}

{"reactant": "C=C1NCC1=S.O=NC1NN1", "reactions_ev": [{"product": "CC1=C([S-])CN1.O=NC1N=[NH+]1", "reaction_energy": 0.86, "barrier": 1.05, "error": 0.09, "type": "hydrogen transfer between molecules"}]}

{"reactant": "C=C1N=NC(Cl)=N1", "reactions_ev": [{"product": "ClC1=NN=C2CN12", "reaction_energy": 2.02, "barrier": 2.13, "error": 0.02, "type": "ring closure (ring of 3)"}, {"product": "N#N.[C-]#[N+]C(=C)Cl", "reaction_energy": -0.82, "barrier": 5.04, "error": 0.03, "type": "loss of nitrogen"}]}

{"reactant": "N/C(F)=C1/CC=CC1=O", "reactions_ev": [{"product": "N=C(F)C1=C(O)C=CC1", "reaction_energy": 0.07, "barrier": 0.34, "error": 0.03, "type": "[1,5] hydrogen shift"}, {"product": "F.N=C=C1CC=CC1=O", "reaction_energy": 1.22, "barrier": 2.83, "error": 0.03, "type": "loss of hydrogen fluoride"}]}

{"reactant": "N=C=CC1CO1.ONC(F)(F)P1OS1", "reactions_ev": [{"product": "[NH+]#C/C=C/COP(O[S-])C(F)(F)NO", "reaction_energy": -0.28, "barrier": 1.42, "error": 0.04}, {"product": "N=C(CC1CO1)ONC(F)(F)P1OS1", "reaction_energy": -1.46, "barrier": 1.73, "error": 0.04, "type": "addition"}]}

{"reactant": "CC(F)/N=C\\CO", "reactions_ev": [{"product": "C/C=N\\C=C\\O.F", "reaction_energy": 0.46, "barrier": 2.26, "error": 0.02, "type": "loss of hydrogen fluoride"}]}